Easiest reactions found, calculated (electronic energies, gas phase; relative to separate molecules; products apart, ions in contact; closed-shell steps only)

C=C(Cl)SCS.CC1(F)CN1S
- C[C@](Cl)(SCS)SN1C[C@]1(C)F: barrier 163 ± 9 kJ/mol; reaction energy -111 ± 4 kJ/mol
- C[C@]1(F)CN1SC[C@H](Cl)SCS: barrier 230 ± 4 kJ/mol; reaction energy -102 ± 4 kJ/mol

C/C(=C/Cl)CN=N
- C=C(C)CCl.N#N: barrier 58 ± 2 kJ/mol; reaction energy -228 ± 2 kJ/mol

N=C1OCNO1.O=CSNNP
- N=C(ONCO)N(NP)SC=O: barrier 224 ± 4 kJ/mol; reaction energy -29 ± 4 kJ/mol
- N=CONCOPNNSC=O: barrier 288 ± 4 kJ/mol; reaction energy -93 ± 4 kJ/mol
- N=COCN[O-].O=CSN[NH+]=P: barrier 302 ± 9 kJ/mol; reaction energy +146 ± 9 kJ/mol

C=C1NC(C)[NH+]1[BH2-]C(C)N1CS1
- C/C=[NH+]\[BH2-]C(C)N1CS1.C=C=N: barrier 201 ± 4 kJ/mol; reaction energy +68 ± 4 kJ/mol

C/N=C(\S)Cl.O=C1PCC1=S
- CN(C(=S)Cl)C1(O)PCC1=S: barrier 73 ± 3 kJ/mol; reaction energy -92 ± 3 kJ/mol
- CN(C(=S)Cl)C1(S)CPC1=O: barrier 77 ± 3 kJ/mol; reaction energy -105 ± 3 kJ/mol
- C/N=C(/Cl)SC1(S)CPC1=O: barrier 100 ± 3 kJ/mol; reaction energy -90 ± 3 kJ/mol
- C=N[C@](S)(Cl)[C@]1(S)CPC1=O: barrier 112 ± 3 kJ/mol; reaction energy -82 ± 3 kJ/mol
- C/N=C(/Cl)SC1(O)PCC1=S: barrier 120 ± 3 kJ/mol; reaction energy -66 ± 3 kJ/mol
- C/N=C(/Cl)SOC1=C(S)CP1: barrier 123 ± 9 kJ/mol; reaction energy +20 ± 3 kJ/mol
- C=N[C@](S)(Cl)[C@@]1(O)PCC1=S: barrier 143 ± 3 kJ/mol; reaction energy -39 ± 3 kJ/mol
- C/N=C(/Cl)SC(=O)C(=S)CP: barrier 156 ± 3 kJ/mol; reaction energy -94 ± 3 kJ/mol

O=S=O.OO
- O=S(O)OO: barrier 138 ± 1 kJ/mol; reaction energy -5 ± 2 kJ/mol

CCO.O=S=O
- CCOS(=O)O: barrier 104 ± 2 kJ/mol; reaction energy -6 ± 2 kJ/mol
- C=O.CS(=O)O: barrier 273 ± 2 kJ/mol; reaction energy +104 ± 2 kJ/mol
- O=S(O)CCO: barrier 292 ± 2 kJ/mol; reaction energy +16 ± 2 kJ/mol
- CC(O)S(=O)O: barrier 296 ± 2 kJ/mol; reaction energy -3 ± 2 kJ/mol

C=C(F)C(=O)C1(CC)CN1
- CC(F)=C=O.CCC1=NC1: barrier 283 ± 3 kJ/mol; reaction energy +184 ± 3 kJ/mol
- CC[C@]12CN1[C@](C)(F)C2=O: barrier 352 ± 3 kJ/mol; reaction energy -5 ± 3 kJ/mol